Loss of formaldehyde, calculated barrier and reaction energy (electronic energies, gas phase; products apart; closed-shell steps only; from a machine-learned potential, ±0.6 kcal/mol)

barrier, reaction energy in kcal/mol
C[SiH2]N(CO)C(=C=NN)C=O>>C=O.C[SiH2]NC(=C=NN)C=O  52  18
[C-]#[N+]COC>>C=O.CC#N  79  -16
CC(=O)CCC(Cl)CO>>C=O.CC(=O)CCCCl  100  22
CCC(C)(CO)C(=N)S>>C=O.CC/C(C)=C(/N)S  34  25
CC#CC(Cl)CCCO>>C=O.CC#CC(Cl)CC  93  18
C[C@H](O)[Si@@](O)(F)C=O>>C=O.C[C@@H]1O[Si@]1(O)F  64  14
C=C(O)CCOCO>>C=C(O)CCO.C=O  48  16
C=C(OC)C([SiH3])OC>>C=O.CO/C(C)=C\[SiH3]  49  6
CC(=O)OCC(Cl)[Si](C)(C)C>>C=O.CC(=O)C(Cl)[Si](C)(C)C  95  33
COC(C)(N=C=O)SCO>>C/C(=N\C=O)SCO.C=O  64  21